Calculated reactions and barriers (gas phase, no zero-point energy; reactants and products apart; from a machine-learned potential, ±0.8 kcal/mol)

CCC(C)[N:1](C)O[SH:2]>>CCC(C)[NH+:1](C)O[S-:2]
broken S2–H3; formed N1–H3
barrier 24.4 kcal/mol, energy change 15.6 kcal/mol

CC[CH:1]([CH3:2])[N:3](C)OS>>CC[CH:1]=[CH2:2].C[NH:3]OS
broken C1–N3, C2–H4; formed N3–H4
barrier 74.3 kcal/mol, energy change 24.4 kcal/mol

CN(SN)[N:2]=[CH2:1].N#C[CH:4](Br)C=[CH2:3]>>CN(SN)[NH:2][CH2:1][CH2:3]/C=[C:4](\Br)C#N
broken C4–H5; formed C1–C3, N2–H5
barrier 35.6 kcal/mol, energy change -18.4 kcal/mol

C=CC(Br)[C:2]#[N:3].C=NN(C)S[NH2:1]>>C=CC(Br)[C:2]([NH:1]SN(C)N=C)=[NH:3]
broken N1–H4; formed N1–C2, H4–N3
barrier 55.2 kcal/mol, energy change -15.3 kcal/mol

CN(C(N)=[NH:2])[OH:1].OB1C(F)[NH:3]1>>CN(C(=[NH2+])[NH2:2])[O-:1].OB1C(F)[NH:3]1
broken O1–H4, N3–H5; formed N2–H5, H4–N3
barrier 18.6 kcal/mol, energy change 5.5 kcal/mol

CN(C(=N)N)[OH:1].O[B:2]1N[CH:3]1F>>CN(C(=N)N)[O:1][B:2](O)N[CH2:3]F
broken O1–H4, B2–C3; formed O1–B2, H4–C3
barrier 24.6 kcal/mol, energy change -81.9 kcal/mol